Calculated relative energies of isomers, kcal/mol (electronic energies, gas phase; best shapes found; from a machine-learned potential, ±0.6 kcal/mol)

isomer,energy
CC(O)CC(F)(F)F,0.0
CCC(O)C(F)(F)F,2.2
CC(CO)C(F)(F)F,2.6

---

isomer,energy
CC/C=C(/CO)CBr,0.0
C=CCC(CO)CBr,2.7
OCC(CBr)C1CC1,8.1

---

isomer,energy
C[C@]1(Cl)NCCS[C@@H]1[C@H]1CS1,0.0
C=CS[C@H]([C@H]1CS1)[C@](C)(N)Cl,9.8
CC(N)(Cl)/C=C\CSCC=S,12.6
C=CS[C@H](C(=C)S)[C@](C)(N)Cl,15.7

---

isomer,energy
[BH3-][OH+]C1(C)OC(=O)CS1,0.0
[BH3-]/[O+]=C(/C)OC(=O)CS,2.0
[BH3-]/[O+]=C(/C)O/C(O)=C/S,19.0